Isomers by computed energy, kJ/mol (electronic energies, gas phase; best shapes found; ±2 kJ/mol)

CC1(PCl)COC1=O  0
C/C(COC=O)=P\Cl  3
CC1(C(=O)Cl)COP1  51
CC1(CO)C(=O)P1Cl  98
CC12C[PH]1(Cl)OC2=O  107
C[C@]12CO[C@@]1(O)P2Cl  135